Computed reactions and barriers (electronic energies, gas phase; products apart; closed-shell steps only; from a machine-learned potential)

reactant: C/[N:1]=[C:2](/C)C(O)C[SH:3]
product: C[NH:1][C@:2]1(C)[C@@H](O)C[S:3]1
bonds: broken S3–H4; formed N1–H4, C2–S3
barrier: 36.2 ± 0.6 kcal/mol
reaction energy: -1.7 ± 0.6 kcal/mol

reactant: C/[N:1]=C(\C(O)CS)[CH3:2]
product: C[NH:1]C(C(O)CS)=[CH2:2]
bonds: broken C2–H3; formed N1–H3
barrier: 67.5 ± 0.6 kcal/mol
reaction energy: 0.8 ± 0.6 kcal/mol

reactant: C/N=C(/C)[CH:1]([OH:2])[CH2:3]S
product: C/N=C(C)\[CH:1]=[CH:3]\S.[OH2:2]
bonds: broken C1–O2, C3–H4; formed O2–H4
barrier: 69.7 ± 0.6 kcal/mol
reaction energy: 9.2 ± 0.6 kcal/mol

reactant: C/[N:1]=[C:2](/C)C(CS)[OH:3]
product: C[NH:1][C@@:2]1(C)[C@H](CS)[O:3]1
bonds: broken O3–H4; formed N1–H4, C2–O3
barrier: 69.8 ± 0.6 kcal/mol
reaction energy: 11.2 ± 0.6 kcal/mol

reactant: C/C(=N/[CH3:1])[CH:2](O)[CH2:3]S
product: C/C(N=[CH2:1])=[CH:2]\O.S[CH3:3]
bonds: broken C1–H4, C2–C3; formed C3–H4
barrier: 73.7 ± 2.1 kcal/mol
reaction energy: 22.0 ± 0.6 kcal/mol

reactant: F[C@@]1(Cl)CC[C@@H:1]2[S:2][C@H:3]12
product: FC1(Cl)CC[C:1]([SH:2])=[CH:3]1
bonds: broken C1–H4, S2–C3; formed S2–H4
barrier: 61.2 ± 2.1 kcal/mol
reaction energy: 1.3 ± 0.6 kcal/mol

reactant: F[C@@]1(Cl)C[CH2:1][C@H:2]2[C@@H]1[S:3]2
product: F[C@@]1(Cl)C[CH:1]=[CH:2][C@@H]1[SH:3]
bonds: broken C1–H4, C2–S3; formed S3–H4
barrier: 62.7 ± 0.6 kcal/mol
reaction energy: 7.0 ± 0.6 kcal/mol